Easiest calculated reactions found for C[Si](C)(Cl)Cc1ccco1, by partner (gas phase, electronic energies; relative to the pair in contact; products in contact; machine-learned potential, ±4 kJ/mol)

| partner | products | barrier (kJ/mol) | reaction energy (kJ/mol) |
|---|---|---|---|
| hydronium | C[Si](C)(Cl)CC1=[O+]CC=C1.O | 10 | -101 |
| methoxymethyl cation | C=[O+][CH2-].C[Si](C)(Cl)CC1=[O+]CC=C1 | 153 | 130 |
| bromide | C[Si](C)(Br)Cc1ccco1.[Cl-] | 69 | 28 |
| methaniminium | C=N.C[Si](C)(Cl)CC1C=CC=[O+]1 | 80 | 70 |
| cyanomethanide | CC#N.C[Si](C)(Cl)[CH-]c1ccco1 | 59 | -39 |